Calculated reactions, lowest barriers found (electronic energies, gas phase; products apart; ±0.02 eV)

reaction, reaction energy, barrier (eV)
Cc1ccc(C(C(=O)O)C(=O)O)cc1>>Cc1ccc(C=C(O)O)cc1.O=C=O,0.57,1.30